Calculated reactions, lowest barriers found (gas phase, electronic energies; relative to separate molecules)

Start: CP(C)C1=CC(=O)C=CC1=O.F

| product | reaction energy (kcal/mol) | barrier (kcal/mol) | kind |
|---|---|---|---|
| CP(C)C1=CC(O)(F)C=CC1=O | -3.2 ± 0.8 | 36.7 ± 0.8 | addition |
| CP(C)[C@@H]1C(=O)C=CC(=O)[C@H]1F | -4.1 ± 0.8 | 52.0 ± 0.8 | addition |
| CP(C)C1=CC(=O)CC(F)C1=O | -6.9 ± 0.8 | 52.4 ± 0.9 | addition |
| CP(C)C1=CC(=O)C(F)CC1=O | -6.9 ± 0.8 | 52.8 ± 0.8 | addition |
| CP(C)/C(F)=C/C(=O)/C=C\C=O | 23.3 ± 0.8 | 97.2 ± 0.9 |  |

* * *

Start: CSC1=CC(=O)C=CC1=O.F

| product | reaction energy (kcal/mol) | barrier (kcal/mol) | kind |
|---|---|---|---|
| CSC1=CC(O)(F)C=CC1=O | 1.2 ± 0.8 | 39.1 ± 0.8 | addition |
| CSC1=CC(=O)C=CC1(O)F | -3.2 ± 0.8 | 40.0 ± 0.8 | addition |
| CSC1(F)CC(=O)C=CC1=O | -3.2 ± 0.8 | 47.3 ± 0.8 | addition |
| CSC1=CC(=O)CC(F)C1=O | -2.5 ± 0.8 | 55.7 ± 0.8 | addition |
| CSC1=CC(=O)C(F)CC1=O | -1.8 ± 0.8 | 56.2 ± 0.8 | addition |
| CS[C@@H]1C(=O)C=CC(=O)[C@H]1F | 0.8 ± 0.8 | 59.2 ± 0.8 | addition |

* * *

Start: C=CC1=CC(=O)C=CC1=O.S

| product | reaction energy (kcal/mol) | barrier (kcal/mol) | kind |
|---|---|---|---|
| O=C1C=CC(=O)/C(=C/CS)C1 | -15.1 ± 0.8 | 32.0 ± 0.8 | addition |
| C/C=C1/C(=O)C=CC(=O)C1S | -16.8 ± 0.8 | 32.4 ± 0.8 | addition |
| C=C[C@@H]1C(=O)C=CC(=O)[C@H]1S | -10.3 ± 0.8 | 49.4 ± 0.8 | addition |
| C=CC1=CC(=O)CC(S)C1=O | -15.3 ± 0.8 | 51.4 ± 0.8 | addition |
| O=C1C=CC(=O)C(CCS)=C1 | -19.9 ± 0.8 | 51.5 ± 0.8 | addition |

* * *

Start: O=C1C=CC(=O)C(C2CC2)=C1.S

| product | reaction energy (kcal/mol) | barrier (kcal/mol) | kind |
|---|---|---|---|
| O=C1C=CC(O)(S)C=C1C1CC1 | -3.5 ± 0.8 | 31.8 ± 2.2 | addition |
| O=C1C=CC(=O)C(S)(C2CC2)C1 | -11.9 ± 0.8 | 45.1 ± 0.9 | addition |
| O=C1C=C(C2CC2)C(=O)C(S)C1 | -15.3 ± 0.8 | 50.0 ± 0.9 | addition |
| O=C1C=CC(=O)[C@@H](C2CC2)[C@@H]1S | -11.9 ± 0.8 | 53.2 ± 0.9 | addition |
| C=CC(=O)/C=C(\C(=O)S)C1CC1 | 6.3 ± 0.8 | 65.6 ± 0.9 |  |